Isomers, calculated energies in kJ/mol (gas phase, electronic energies; best shapes found; from a machine-learned potential, ±2 kJ/mol)

O=C1CCCC1(F)Br < O=C(F)[C@H]1CC[C@H]1Br < CC/C=C(/Br)C(=O)F < O=C(F)C1(Br)CCC1
0, 19, 20, 27

N=CC=C=CCl < Cl/C=C1\C=CN1 < ClCC1=CC=N1 < Cl[C@H]1C2=[NH+][CH-][C@@H]21
0, 23, 122, 224

CCC(=C=O)C1[SiH2]S1 < C=CC(C=C=O)S[SiH3] < CC([SiH3])C(=C=O)C=S < C[C@H]1C(=C=O)[C@@H]1S[SiH3] < C=CC(C#CO)S[SiH3] < CC([C]S[SiH3])C=C=O
0, 33, 45, 82, 160, 226

COP(C)(=O)OC < C=P(O)(OC)OC < COP1(C)(O)CO1 < CO[PH]1(OC)CO1
0, 180, 204, 294

N[C@H]([SiH3])[C@@]1(O)CN[C@H](CF)N1 < CNC(CF)N/C(O)=C(\N)[SiH3] < CNC(CF)[NH2+]/C([O-])=C(\N)[SiH3]
0, 33, 85

CN1C=CC[SiH2]1 < C#CC[SiH2]NC < C[N+]1=CCC[SiH-]1 < C/N=C/C=C\[SiH3] < C=[N+]1[CH-]CC[SiH2]1
0, 104, 109, 124, 137